Computed reactions, easiest found (electronic energies, gas phase; products apart; ±3 kJ/mol)

**C=C(O)OC(N)(F)CC**

| product | barrier (kJ/mol) | reaction energy (kJ/mol) |
|---|---|---|
| C=C=O.CCC(N)=O.F | 58 | +36 |
| CC(=O)O.CCC(=N)F | 126 | -53 |
| C/C=C(/N)F.CC(=O)O | 160 | -9 |
| C=C(O)O.CCC(=N)F | 184 | +60 |
| C=C=O.CCC(N)(O)F | 203 | +42 |
| CCC(N)(F)OC(C)=O | 215 | -106 |